Loss of methanethiol: 7 computed examples (gas phase, electronic energies; products apart; closed-shell steps only; ±0.6 kcal/mol)

barrier, reaction energy in kcal/mol
- CSC1(O)ONCN1N → CS.NN1CNOC1=O: 28, -5
- CN[C@@]1(C)CC[C@@H](SC)C1 → CNC1(C)C=CCC1.CS: 69, +21
- CSC(S)OC#N → CS.N#COC=S: 40, +17
- C[SiH2]CCSC → C=C[SiH2]C.CS: 68, +23
- CSC(O)(O)C1(C)CCO1 → CC1(C(=O)O)CCO1.CS: 36, +1
- CSC(CN)(NCl)O/N=C/N → CS.N/C=N/O/C(CN)=N/Cl: 52, +14
- C=NC(P)(CN)SC → C=NC(=P)CN.CS: 52, +18